Dissociation, calculated barrier and reaction energy (gas phase, no zero-point energy; products in contact; closed-shell steps only; machine-learned potential)

barrier, reaction energy in kJ/mol
- C=C(CC)ONSN=S → C=C([O-])CC.N=[S+]N=S: 80 ± 9, +39 ± 9
- CCOOO/C(C)=C(\C)S → CC(=O)C(C)=[SH+].CCO[O-]: 4 ± 3, -47 ± 9
- C=C([C@H](Br)NC)[C@@H](C)F → C=C(/C=[NH+]/C)C(C)F.[Br-]: 72 ± 3, +13 ± 3
- O=C1OCOC1(F)Br → O=C1OC[O+]=C1F.[Br-]: 262 ± 9, +254 ± 9